Calculated reactions, lowest barriers found (gas phase, no zero-point energy; products apart; machine-learned potential, ±2 kJ/mol)

{"reactant": "CC(Br)C1(N)NN1", "reactions_kj_mol": [{"product": "CC(Br)/C(N)=[NH+]\\[NH-]", "barrier": 151, "reaction_energy": 48, "type": "ring opening"}, {"product": "Br.C=CC1(N)NN1", "barrier": 232, "reaction_energy": 101, "type": "loss of hydrogen bromide"}, {"product": "CC(Br)C1=NN1.N", "barrier": 242, "reaction_energy": 133, "type": "loss of ammonia"}, {"product": "NC1(CCBr)NN1", "barrier": 299, "reaction_energy": 8}]}